Calculated reaction energies (electronic energies, gas phase; reactants and products apart; closed-shell steps only; machine-learned potential)

# CO[C@@H](N)O[C@@H](C)O
1. CC(O)O.COC=N; reaction energy +46 ± 2 kJ/mol
2. CC=O.COC(N)O; reaction energy +55 ± 2 kJ/mol  (loss of acetaldehyde)


# CC(=O)[C@@H]1C(=O)N[C@H]1CF
1. C/C(O)=C/C(CF)N=C=O; reaction energy +14 ± 3 kJ/mol
2. CC(=O)/C=C/CF.N=C=O; reaction energy +48 ± 3 kJ/mol  (retro-[2+2] cycloaddition)
3. CC(=O)C=C=O.N=CCF; reaction energy +137 ± 3 kJ/mol  (retro-[2+2] cycloaddition)
4. CC(=O)[C@@H]1C(O)=N[C@H]1CF; reaction energy +71 ± 3 kJ/mol  ([1,3] hydrogen shift)
5. CC(=O)C(=C=O)C(N)CF; reaction energy +43 ± 3 kJ/mol


# CC1=CN(P)/C1=N/SN
1. CC(=C=NSN)/C=N/P; reaction energy -22 ± 3 kJ/mol  (ring opening)
2. CC1=C(/N=[S+]/N)N([PH-])C1; reaction energy +87 ± 9 kJ/mol  ([1,3] hydrogen shift)
3. CC1=CN([PH-])C1/N=[S+]/N; reaction energy +135 ± 9 kJ/mol  ([1,3] hydrogen shift)
4. CC1=CN=C1N(P)SN; reaction energy +96 ± 3 kJ/mol  ([1,3] shift of a group)


# C/C(=N/O)C(N)N
1. CC#N.N=CN.O; reaction energy -89 ± 2 kJ/mol
2. C/C(C=N)=N/O.N; reaction energy +49 ± 2 kJ/mol  (loss of ammonia)
3. C=C(NO)C(N)N; reaction energy +52 ± 2 kJ/mol  ([1,3] hydrogen shift)


# C[Si](C)(C)C1CC(=O)N1
1. C=C[Si](C)(C)C.N=C=O; reaction energy +34 ± 3 kJ/mol  (retro-[2+2] cycloaddition)
2. C=C([O-])/[NH+]=C/[Si](C)(C)C; reaction energy +126 ± 3 kJ/mol  (ring opening)
3. C=C=O.C[Si](C)(C)C=N; reaction energy +152 ± 3 kJ/mol  (retro-[2+2] cycloaddition)
4. C[Si](C)(C)C1CC(O)=N1; reaction energy +61 ± 3 kJ/mol  ([1,3] hydrogen shift)
5. C=CC(=N)O[Si](C)(C)C; reaction energy -99 ± 3 kJ/mol
6. C[Si](C)(C)C(N)C=C=O; reaction energy +67 ± 3 kJ/mol
7. C[Si](C)(C)C1C=C(O)N1; reaction energy +129 ± 3 kJ/mol  ([1,3] hydrogen shift)
8. C[Si](C)(C)C1CN1C=O; reaction energy +80 ± 3 kJ/mol


# C[C@@](F)(S)[C@H](F)C=O
1. CC(F)=S.O/C=C\F; reaction energy +94 ± 2 kJ/mol
2. C[C@@]1(F)S[C@@H](O)[C@H]1F; reaction energy -4 ± 2 kJ/mol
3. CC(=S)C(F)C=O.F; reaction energy +42 ± 2 kJ/mol  (loss of hydrogen fluoride)
4. C/C(S)=C(\F)C=O.F; reaction energy +31 ± 2 kJ/mol  (loss of hydrogen fluoride)
5. C=C(S)C(F)C=O.F; reaction energy +64 ± 2 kJ/mol  (loss of hydrogen fluoride)
6. CC(F)(F)C(S)C=O; reaction energy -48 ± 2 kJ/mol
7. CC(F)(S)/C(F)=C\O; reaction energy +32 ± 2 kJ/mol  ([1,3] hydrogen shift)


# CC(C)CCC(C)/C(F)=C/F
1. C/C=C(\F)CF.C=CC(C)C; reaction energy +89 ± 3 kJ/mol
2. CC(=C=CF)CCC(C)C.F; reaction energy +97 ± 3 kJ/mol  (loss of hydrogen fluoride)


# CN/C(N=C=O)=N/N=N/N
1. C/N=C(\N=C=O)N/N=N/N; reaction energy +27 ± 3 kJ/mol  ([1,3] hydrogen shift)
2. CN=C=N/N=N/N.N#CO; reaction energy +239 ± 3 kJ/mol
3. CN=C=N/N=N/N.N=C=O; reaction energy +136 ± 3 kJ/mol  (loss of isocyanic acid)


# N#CC1CC(=O)N1
1. C=C=O.N#CC=N; reaction energy +148 ± 2 kJ/mol  (retro-[2+2] cycloaddition)
2. C=CC#N.N=C=O; reaction energy +27 ± 2 kJ/mol  (retro-[2+2] cycloaddition)
3. N#CC1CC(O)=N1; reaction energy +59 ± 2 kJ/mol  ([1,3] hydrogen shift)
4. N#CC(N)C=C=O; reaction energy +65 ± 2 kJ/mol
5. N#CC(=N)CC=O; reaction energy +47 ± 2 kJ/mol
6. N=C1C2CC(=O)N12; reaction energy +183 ± 2 kJ/mol
7. N#CC1C=C(O)N1; reaction energy +125 ± 2 kJ/mol  ([1,3] hydrogen shift)
8. CC(C#N)N=C=O; reaction energy -31 ± 2 kJ/mol


# CCC1CN[SiH2][SiH2]1
1. C=C(CC)[SiH2][SiH2]N; reaction energy +23 ± 2 kJ/mol
2. C=N[SiH2][SiH2]CCC; reaction energy +65 ± 2 kJ/mol


# CC/C=C/C=N.CN(S)OP
1. CCC(CC=N)SN(C)OP; reaction energy -82 ± 3 kJ/mol  (addition)
2. CCCC(C=N)SN(C)OP; reaction energy -90 ± 3 kJ/mol  (addition)


# COC[C@@H]1NC(=O)[C@@H]1CCl
1. COC/C=[NH+]\C([O-])=C\CCl; reaction energy +162 ± 3 kJ/mol  (ring opening)
2. COC[C@H]1[C@@H](CCl)N1C=O; reaction energy +92 ± 3 kJ/mol
3. COCC(CCCl)N=C=O; reaction energy -38 ± 3 kJ/mol